Computed reactions, easiest found (gas phase, no zero-point energy; relative to separate molecules; closed-shell steps only; ±0.04 eV)

**C=CN(N)OC.ON1CC12CO2**
- CON(N)CCON1CC12CO2: Ea = 2.80 eV, ΔE -0.61 eV  (addition)